Easiest calculated reactions found for CS(=O)(=O)C1=CC(=O)OC1=O, by partner (gas phase, no zero-point energy; relative to separate molecules; ±4 kJ/mol)

| partner | products | barrier (kJ/mol) | reaction energy (kJ/mol) |
|---|---|---|---|
| 2-methoxybutadiene | C=C(OC)C1COS(C)(=O)=C2C(=O)OC(=O)C21 | 139 | -15 |
| N,N-dimethylvinylamine | C[N+](C)=CCC1C(=O)OC(=O)C1=S(C)(=O)[O-] | -4 | -85 |
| borane | BOC(=O)/C=C(\C=O)S(C)(=O)=O | 40 | -159 |
| methylamine | CNC(=O)/C(=C\C(=O)O)S(C)(=O)=O | 34 | -105 |
| methanethiol | CSC1C(=O)OC(=O)C1=S(C)(=O)O | 52 | +7 |
| methanol | COC1C(=O)OC(=O)C1=S(C)(=O)O | 54 | +32 |
| isoprene | C=C(C)/C=C\C1C(=O)OC(=O)C1=S(C)(=O)O | 138 | +18 |
| silane | CS(=O)(O[SiH3])=C1CC(=O)OC1=O | 116 | -122 |
| hydrogen fluoride | CS(=O)(O)=C1C(=O)OC(=O)C1F | 105 | +69 |
| hydrogen bromide | CS(=O)(O)=C1C(=O)OC(=O)C1Br | 44 | +27 |
| vinyl alcohol | CS(=O)(=O)C1=CC(=O)OC1(O)CC=O | 50 | -99 |
| hydroxyborane | CS(=O)(OBO)=C1CC(=O)OC1=O | 41 | -140 |
| formic acid | CS(=O)(=O)C1=CC(=O)OC1(O)OC=O | 58 | -16 |